Computed barriers and reaction energies (gas phase, electronic energies; reactants and products apart)

reactant: C[C:3](=C(O)[OH:5])[SH:4].NC[N:1]=[C:2]=CF
product: C[C:3](C(O)=[O:5])(/[C:2](=C/F)[NH:1]CN)[SH:4]
bonds: broken S4–H6, O5–H7; formed N1–H6, C2–C3, S4–H7
barrier: 21 ± 1 kcal/mol
reaction energy: -51 ± 1 kcal/mol

reactant: C[C:2](=C(O)[OH:4])[SH:3].NCN=C=[CH:1]F
product: C[CH:2](C(O)=[O:4])[SH:3].NCN=C=[CH:1]F
bonds: broken C1–H5, S3–H6, O4–H7; formed C1–H6, H5–C2, S3–H7
barrier: 33 ± 1 kcal/mol
reaction energy: -19 ± 1 kcal/mol

* * *

reactant: CC[C@@:1]1([C@H](C)F)C=[C:2]1N=O
product: CC/[C:1](=C/[C:2]#[N+][O-])C(C)F
bonds: broken C1–C2
barrier: 15 ± 2 kcal/mol
reaction energy: -47 ± 2 kcal/mol

reactant: C[C@H](F)[C@:3]1([CH2:2][CH3:1])C=[C:4]1N=O
product: C[C@H](F)[C:3]1=C[C@@H:4]1N=O.[CH2:1]=[CH2:2]
bonds: broken C1–H5, C2–C3; formed C4–H5
barrier: 55 ± 2 kcal/mol
reaction energy: 18 ± 2 kcal/mol

reactant: C[C@H](F)[C@@]1(C[CH3:1])C(N=[O:3])=[CH:2]1
product: C[C@H](F)[C@]12C[CH2:1][C@H:2]1/C2=N\[OH:3]
bonds: broken C1–H4; formed C1–C2, O3–H4
barrier: 60 ± 2 kcal/mol
reaction energy: -27 ± 2 kcal/mol

reactant: CC[C@@]1([C@H:1]([CH3:2])[F:3])C=C1N=O
product: CCC1([CH:1]=[CH2:2])C=C1N=O.[FH:3]
bonds: broken C1–F3, C2–H4; formed F3–H4
barrier: 62 ± 2 kcal/mol
reaction energy: 17 ± 2 kcal/mol